Addition: 25 computed examples (gas phase, no zero-point energy; relative to separate molecules; closed-shell steps only; machine-learned potential)

barrier in kcal/mol
BO.CN(C)C=C=O → CN(C)/C=C\OBO: 14 ± 1
C#[N+][O-].C/C=C/N(C)C → C/C=C/[N+](C)(C)/C=N\[O-]: 15 ± 1
CC1CNB1N.S=C/N=C\Br → C[C@@]1([C@@H](Br)/N=C\S)CNB1N: 30 ± 1
CN(C)/C=C/c1ccco1.[N-]=[N+]=N → CN(C)CC(N=[N+]=[N-])c1ccco1: 35 ± 1
CC/C=C/N(C)C.CCO → CCCC(OCC)N(C)C: 36 ± 1
CC(C)(C)C=C=O.Cl → CC(C)(C)/C=C(/O)Cl: 37 ± 1
C=CO.COC=C=O → COC(C=O)CC=O: 38 ± 1
C=NOOC.SSC/N=C\Br → COONCC(Br)/N=C\SS: 39 ± 1
C=P.COCC=C=O → C=PC(=O)CCOC: 39 ± 1
CN(C)/C=C/C(=O)O.P → CN(C)C(P)CC(=O)O: 40 ± 1
NO.O=C=CB(O)O → NOC(=O)CB(O)O: 42 ± 1
C=CN(C)C.O=CO → CC(O[C]O)N(C)C: 43 ± 1
Cl.O=C=CCc1ccccc1 → O=C=CCC1(Cl)C=CC=CC1: 43 ± 1
CBC.O=C=C[SiH3] → CB(C)C(=O)C[SiH3]: 45 ± 1
CC#C/C=C\N(C)C.Cl → CC#CC(Cl)CN(C)C: 47 ± 1
O=C=Cc1ccc(C(F)(F)F)cc1.P → FC(F)(F)c1ccc(/C=C\OP)cc1: 47 ± 2
C=CO.NCC=C=O → NCC(C=O)CC=O: 48 ± 1
O=C=CCF.c1cc[nH]c1 → FCC#COC1CC=CN1: 49 ± 1
C#CCC=C=O.c1cc[nH]c1 → O=C=CCC#CC1C=CCN1: 53 ± 1
C=CN(C)C.O=C=CC1CC1 → CN(C)CCOC#CC1CC1: 54 ± 1
COC(=O)C=C=O.P → CO/C(O)=C\C(=O)P: 63 ± 1
CN(C)/C=C\F.CP(C)C → CN(C)C(CF)CP(C)C: 67 ± 1
CN(C)/C=C/O.CO → C[NH+](C)[CH-]C(O)CO: 69 ± 1
CN(C)/C=C/S(C)=O.O → CN(C)CC(O)S(C)=O: 71 ± 1
F.O=C=Cc1ccc(Cl)cc1 → O=C=C[C@H]1C=C[C@@](F)(Cl)C=C1: 74 ± 1